Computed reactions, easiest found (electronic energies, gas phase; relative to separate molecules; products apart, ions in contact; closed-shell steps only)

Start: C/C(O)=[O+]/COC(F)(F)F

| product | reaction energy (kcal/mol) | barrier (kcal/mol) |
|---|---|---|
| C=[O+]C(C)(O)F.O=C(F)F | 22 ± 1 | 41 ± 1 |
| C=O.CC#[O+].OC(F)(F)F | 17 ± 1 | 70 ± 1 |
| C=C([OH2+])OCOC(F)(F)F | 43 ± 1 | 87 ± 1 |


Start: OC1C/C1=N/CS

| product | reaction energy (kcal/mol) | barrier (kcal/mol) |
|---|---|---|
| C=NC(=C)C(O)S | -21 ± 1 | 26 ± 1 |
| C=C(C=O)NCS | -34 ± 1 | 28 ± 1 |
| OC1C/C1=[NH+]/C[S-] | 26 ± 1 | 36 ± 1 |
| C=C(CO)/N=C/S | -25 ± 1 | 45 ± 2 |
| C=NC1=CC1O.S | 30 ± 1 | 73 ± 1 |


Start: C=C1N=C(C)C1=O.CC1=CC(=S)N1

| product | reaction energy (kcal/mol) | barrier (kcal/mol) |
|---|---|---|
| CC1=N[C@@](C)([C@@H]2C(=S)N=C2C)C1=O | -35 ± 1 | 29 ± 1 |
| CC1=N[C@@]2(C[C@]3(C)C=C(N3)S2)C1=O | 4 ± 1 | 30 ± 1 |
| CC1=N[C@@H](C[C@H]2C(=S)N=C2C)C1=O | -34 ± 1 | 30 ± 1 |
| CC1=CC(=S)N1C1(C)N=C(C)C1=O | -27 ± 1 | 53 ± 1 |
| CC1=N/C(=C\SC2=CC(C)N2)C1=O | -14 ± 1 | 64 ± 1 |


Start: C=CN(S)C(=O)SN=O

| product | reaction energy (kcal/mol) | barrier (kcal/mol) |
|---|---|---|
| C=CN(SN=O)C(=O)S | -7 ± 1 | 24 ± 1 |
| C=C(N=O)N(S)C(=O)S | 1 ± 1 | 49 ± 1 |


Start: C=C(C)[C@@]1(F)C(=S)[C@@H]1N

| product | reaction energy (kcal/mol) | barrier (kcal/mol) |
|---|---|---|
| C=C(C)/C(F)=C(/[S-])C=[NH2+] | -22 ± 1 | 1 ± 1 |
| C=C(C)/C(F)=C(\[S-])C=[NH2+] | -24 ± 1 | 10 ± 1 |


Start: CC(=O)CC1=C(O)CO1

| product | reaction energy (kcal/mol) | barrier (kcal/mol) |
|---|---|---|
| C=C(O)C(=O)CC(C)=O | -30 ± 1 | 30 ± 1 |
| CC(O)/C=C1/OCC1=O | -1 ± 1 | 47 ± 1 |
| CC(=O)CC1OCC1=O | -14 ± 1 | 51 ± 1 |
| CC(=O)C=C=C(O)CO | 0 ± 1 | 69 ± 1 |


Start: CSC[C@@](C)(N)[C@H](F)[SiH3]

| product | reaction energy (kcal/mol) | barrier (kcal/mol) |
|---|---|---|
| CC(=N)C(F)[SiH3].CSC | 18 ± 1 | 78 ± 2 |


Start: BrC1B2CN21.C=C(F)OC

| product | reaction energy (kcal/mol) | barrier (kcal/mol) |
|---|---|---|
| C/[O+]=C(/F)C[BH-]1CN=C1Br | -39 ± 1 | 47 ± 1 |